Loss of propene, calculated (gas phase, no zero-point energy; products apart; closed-shell steps only; from a machine-learned potential, ±3 kJ/mol)

barrier, reaction energy in kJ/mol
C=CCS(=O)(=O)O → C=CC.O=S(=O)=O: 163, 110
C#CNCCC=C → C#CN=C.C=CC: 195, 91
C=CCN(CN)CO → C=CC.NC/N=C\O: 209, 6
CC(=O)/C=N/C(C=O)C(C)C → C=CC.CC(=O)C/N=C/C=O: 220, 114
C=CCN(CN)CO → C=CC.N/C=N\CO: 244, 11
CC(=O)/C=N/C(C=O)C(C)C → C=CC.CC(=O)C/N=C\C=O: 248, 132
C=CCN(CSC)C(=O)C=C → C=CC.C=CC(=O)/N=C/SC: 257, 66
CC(C)C(O)C(=O)S → C=CC.O/C=C(/O)S: 275, 185
CCCC(C)(N)C(N)=O → C/C(N)=C(/N)O.C=CC: 290, 200
COC(=N)CC(=O)CC(C)C → C=CC.COC(=N)CC(C)=O: 434, 102